Computed reactant, transition state and product (electronic energies, gas phase; machine-learned potential, ±4 kJ/mol)

C=COCc1ccc(Cl)cc1 → C=C1C=CC(Cl)=CC1CC=O ([3,3] sigmatropic shift)

20
reactant, positions in Å
C 1.73 1.36 1.54
C 2.03 1.82 0.33
O 1.95 1.17 -0.86
C 1.58 -0.20 -0.80
C 0.11 -0.42 -0.53
C -0.84 0.49 -0.96
C -2.19 0.26 -0.76
C -2.59 -0.91 -0.12
Cl -4.28 -1.21 0.13
C -1.66 -1.84 0.33
C -0.31 -1.58 0.12
H 1.86 2.02 2.38
H 1.34 0.37 1.73
H 2.38 2.83 0.17
H 1.85 -0.60 -1.77
H 2.18 -0.72 -0.04
H -0.52 1.40 -1.45
H -2.93 0.97 -1.08
H -1.99 -2.73 0.83
H 0.43 -2.29 0.48

20
transition state, 186 kJ/mol above the reactant
C 1.08 0.24 1.75
C 1.57 1.19 0.85
O 2.48 0.93 0.02
C 1.59 -0.40 -1.50
C 0.30 -0.39 -1.00
C -0.67 0.53 -1.50
C -1.91 0.62 -0.93
C -2.25 -0.22 0.16
Cl -3.86 -0.15 0.79
C -1.33 -1.07 0.71
C -0.01 -1.08 0.21
H 0.30 0.51 2.45
H 1.70 -0.62 1.99
H 1.02 2.14 0.77
H 1.86 0.21 -2.35
H 2.30 -1.13 -1.16
H -0.42 1.15 -2.35
H -2.66 1.30 -1.32
H -1.61 -1.70 1.55
H 0.66 -1.87 0.52

20
product, 56 kJ/mol relative to the reactant
C 1.15 -0.23 1.34
C 1.09 1.28 1.29
O 2.07 1.98 1.20
C 1.37 -0.99 -1.79
C 0.38 -0.46 -1.04
C -0.46 0.60 -1.57
C -1.63 0.93 -0.97
C -2.05 0.22 0.22
Cl -3.65 0.56 0.80
C -1.27 -0.66 0.85
C 0.14 -0.91 0.38
H 0.92 -0.54 2.36
H 2.16 -0.53 1.09
H 0.08 1.72 1.36
H 1.58 -0.61 -2.78
H 1.97 -1.80 -1.42
H -0.16 1.10 -2.48
H -2.27 1.70 -1.37
H -1.61 -1.17 1.74
H 0.34 -1.98 0.44

Changing bonds at start, saddle and product (Å; atoms numbered as listed): O3-C4 1.42, 2.21, 4.26; C1-C11 3.85, 2.30, 1.55


FC(F)(F)O/C=C\OCOc1ccccc1 → C=COC(F)(F)F.O=COc1ccccc1

25
reactant, positions in Å
C -0.64 2.92 -0.16
C -1.09 1.89 -0.87
O -1.55 0.70 -0.45
C -1.05 0.18 0.78
O -0.64 2.91 1.23
C 0.06 3.90 1.82
F -0.04 3.75 3.12
F -0.41 5.11 1.49
F 1.35 3.88 1.47
O -1.16 -1.19 0.74
C -0.26 -1.89 -0.04
C -0.38 -3.27 0.02
C 0.48 -4.07 -0.71
C 1.47 -3.49 -1.51
C 1.58 -2.11 -1.56
C 0.71 -1.29 -0.83
H -0.31 3.83 -0.64
H -1.15 2.00 -1.94
H -1.67 0.52 1.61
H -0.01 0.50 0.91
H -1.16 -3.70 0.64
H 0.39 -5.14 -0.67
H 2.14 -4.11 -2.08
H 2.33 -1.65 -2.18
H 0.80 -0.22 -0.91

25
transition state, 309 kJ/mol above the reactant
C -0.79 2.98 0.06
C -0.29 1.71 -0.31
O -1.09 0.60 0.04
C -0.25 0.06 1.01
O -1.50 3.07 1.24
C -1.24 4.15 1.99
F -1.97 4.08 3.09
F -1.53 5.29 1.36
F 0.05 4.22 2.34
O -0.21 -1.28 1.07
C 0.23 -2.00 -0.03
C -0.09 -3.35 -0.04
C 0.39 -4.16 -1.06
C 1.19 -3.62 -2.07
C 1.50 -2.27 -2.05
C 1.02 -1.44 -1.03
H -0.39 3.90 -0.35
H 0.06 1.65 -1.34
H -0.38 0.48 2.00
H 0.67 1.33 0.37
H -0.70 -3.74 0.76
H 0.15 -5.21 -1.06
H 1.57 -4.25 -2.85
H 2.12 -1.84 -2.82
H 1.28 -0.40 -1.01

25
product, -57 kJ/mol relative to the reactant
C -1.13 2.83 -0.25
C -0.29 2.82 -1.28
O 2.11 1.11 0.18
C 1.69 0.73 1.23
O -1.11 1.78 0.66
C -2.15 1.72 1.51
F -1.98 0.67 2.29
F -3.31 1.60 0.88
F -2.24 2.81 2.28
O 1.08 -0.45 1.47
C 0.90 -1.32 0.39
C -0.39 -1.77 0.16
C -0.61 -2.70 -0.85
C 0.46 -3.16 -1.62
C 1.74 -2.70 -1.37
C 1.98 -1.78 -0.36
H -1.83 3.62 -0.03
H -0.30 3.65 -1.96
H 1.74 1.28 2.17
H 0.40 2.01 -1.43
H -1.20 -1.40 0.77
H -1.61 -3.06 -1.04
H 0.29 -3.88 -2.41
H 2.58 -3.06 -1.96
H 2.97 -1.41 -0.15

Bond lengths, start to saddle to product (Å; atoms in order): C2-O3 1.35, 1.41, 3.29; C4-H20 1.09, 1.69, 3.22; C2-H20 2.51, 1.24, 1.08


C=C(C)CC(=O)OP(=O)(O)O.[Br-] → C=C(C)CC(=O)Br.O=P([O-])(O)O (substitution at carbon)

21
reactant, positions in Å
C -0.31 1.02 0.19
C -0.13 -0.47 0.18
O 0.90 -1.08 0.28
O -1.36 -1.08 0.04
P -1.59 -2.54 -0.60
O -3.02 -2.83 -0.59
O -0.80 -2.54 -1.92
O -0.77 -3.56 0.29
C 0.97 1.77 0.43
C 1.55 1.69 1.81
C 1.55 2.45 -0.56
H -1.06 1.26 0.94
H -0.73 1.26 -0.79
H -0.77 -1.67 -2.44
H -1.41 -4.09 0.77
H 1.78 0.65 2.05
H 2.46 2.28 1.88
H 0.84 2.05 2.55
H 2.47 2.99 -0.40
H 1.12 2.45 -1.56
Br -0.62 0.19 -3.33

21
transition state, 114 kJ/mol above the reactant
C -0.15 0.97 0.18
C 0.34 -0.39 -0.26
O 1.06 -1.15 0.28
O -1.56 -1.07 -0.24
P -2.03 -2.48 -0.48
O -3.43 -2.86 -0.26
O -1.59 -2.88 -1.97
O -1.09 -3.42 0.45
C 1.00 1.93 0.33
C 1.94 1.67 1.47
C 1.15 2.95 -0.51
H -0.64 0.79 1.14
H -0.89 1.31 -0.53
H -0.92 -2.26 -2.28
H -1.65 -4.15 0.75
H 2.37 0.68 1.39
H 2.74 2.41 1.49
H 1.40 1.71 2.42
H 1.98 3.65 -0.40
H 0.47 3.10 -1.34
Br 0.56 -0.31 -2.41

21
product, 108 kJ/mol relative to the reactant
C 0.12 0.81 0.23
C 0.87 -0.43 -0.17
O 1.50 -1.17 0.49
O -1.53 -1.27 -0.03
P -2.31 -2.46 -0.45
O -3.77 -2.60 -0.26
O -1.97 -2.72 -2.02
O -1.60 -3.75 0.27
C 1.07 1.98 0.32
C 2.12 1.91 1.39
C 0.97 3.02 -0.51
H -0.33 0.57 1.19
H -0.67 0.98 -0.49
H -1.17 -2.23 -2.23
H -2.30 -4.39 0.40
H 2.77 1.04 1.24
H 2.74 2.81 1.40
H 1.66 1.79 2.37
H 1.65 3.85 -0.44
H 0.22 3.04 -1.28
Br 1.03 -0.58 -2.18

Changing bonds at start, saddle and product (Å; atoms numbered as listed): C2-O4 1.38, 2.02, 2.54; C2-Br21 3.60, 2.16, 2.02